Calculated reactions, lowest barriers found (gas phase, electronic energies; reactants and products apart; closed-shell steps only; from a machine-learned potential)

reaction, reaction energy, barrier (eV)
C=C(C)C(O)/C=C(\C=S)N=O>>C[C@]12CON=C(C=S)[C@@H]1[C@H]2O  0.93 ± 0.04  1.38 ± 0.03
C=C(C)C(O)/C=C(\C=S)N=O>>C=C(C)[C@H]1C=C(N=O)[C@H](S)O1  -0.35 ± 0.09  1.47 ± 0.03
C=C(C)C(O)/C=C(\C=S)N=O>>CC1=C(O)C=C(N=O)CSC1  -1.04 ± 0.03  1.62 ± 0.09
C=C(C)C(O)/C=C(\C=S)N=O>>C=C(C)C=C=C(C=S)N=O.O  0.84 ± 0.03  2.91 ± 0.03
C[C@H]1C[C@@H](S)N(S)[C@@H]1C>>CC1CC([S-])[NH+](S)C1C  1.16 ± 0.03  1.63 ± 0.03
C[C@H]1C[C@@H](S)N(S)[C@@H]1C>>CC(C)C(C)N(S)C=S  0.17 ± 0.03  3.39 ± 0.03
C[C@H]1C[C@@H](S)N(S)[C@@H]1C>>C=C[C@@H](C)C[C@@H](S)NS  0.99 ± 0.03  3.56 ± 0.03
CSCC(C)(C)SC(=O)SC>>CSC(=O)S.CSC=C(C)C  0.98 ± 0.03  2.54 ± 0.03
CSCC(C)(C)SC(=O)SC>>CSCC(C)(C)SSC.[C-]#[O+]  0.41 ± 0.03  3.44 ± 0.09
CSCC(C)(C)SC(=O)SC>>CSC=O.CSCC1(C)CS1  1.23 ± 0.03  4.03 ± 0.09
CSNC(C)=O.S=C1C=NS1>>C/C([O-])=N/[S+](C)C1NSC1=S  -0.02 ± 0.03  1.40 ± 0.04
C=C(C)[C@H](C)[C@@H](C)[C@H](O)CO>>C=C(C)C(C)CC.O=CCO  0.57 ± 0.02  3.98 ± 0.02
C1=NPCO1>>O=CN1CP1  0.48 ± 0.02  2.42 ± 0.02
C1=NPCO1>>C1=[NH+][P-]CO1  1.16 ± 0.02  2.57 ± 0.02
C1=NPCO1>>[C-]#[N+]PCO  0.79 ± 0.02  2.85 ± 0.02
C1=NPCO1>>C#[N+][P-]CO  1.80 ± 0.02  3.00 ± 0.02
C1=NPCO1>>C#N.C1OP1  1.37 ± 0.02  3.37 ± 0.02